Isomers, calculated energies in kJ/mol (electronic energies, gas phase; best shapes found; from a machine-learned potential)

CC1=C(C(O)Cl)C(=S)C1=O  0
CC(=C=O)C(=C=S)C(O)Cl  51 ± 3
C[C@@]12C(=O)[C@@]1([C@@H](O)Cl)C2=S  108 ± 3
C=C(C#[O+])/C(=C/[S-])C(O)Cl  138 ± 9
CC(=C\[O-])/C(C#[S+])=C(/O)Cl  203 ± 3

---

C/N=C1/CCN=N1  0
C=NC1=NNCC1  2 ± 2
C=NC1CCN=N1  25 ± 2
C=N[C-]1CCN=[NH+]1  77 ± 2
C=NC(=C)[N-][NH+]=C  147 ± 2
C=NC1=CC[NH2+][N-]1  164 ± 2

---

CCB1CC=C2C[Si@@H](C)O[C@@H]12  0
CCB1C[C@@H]2C[SiH2]C[C@H]2C1=O  117 ± 3
CCB1CC=C(C[SiH2]C)C1=O  122 ± 3
CC[B-]12CC1/C(=C/[SiH2]C)C2=[OH+]  256 ± 3

---

CCCNc1ccns1  0
CCCN/C=C1/C2N=S12  158 ± 3
CCCNC#C/C=N\S  229 ± 3
CCCNC=C=CN=S  291 ± 3
CCC[N-]C=C=CN=[SH+]  424 ± 3